Ring closure (ring of 4), calculated (gas phase, electronic energies)

reaction energy, barrier in kcal/mol
O=C(O)CN[O-] | [O-]C1(O)CNO1 | -2.6 ± 0.4 | 0.3 ± 0.4
C=c1nnn(C)c1=C=N | CN1N=NC2=C1C(=N)C2 | -4.1 ± 0.7 | 29.6 ± 0.6
C=C=C(N=C)C(C)N | C=C1CN=C1C(C)N | -12.2 ± 0.6 | 30.4 ± 0.6
CC(C)(C)C(=C=N)/N=C/F | CC(C)(C)C1=NC(F)C1=N | -5.9 ± 0.7 | 30.2 ± 0.7
N=C=C(N)/C=C(\F)Cl | N=C1C(N)=CC1(F)Cl | -19.3 ± 0.6 | 30.9 ± 0.6
C=CC(=C)N(CC)CN | CCN(CN)C1=CCC1 | 5.1 ± 0.6 | 42.0 ± 0.6
C=CC(=C=NC(=C)C)OCC | C=C(C)/N=C1\CC=C1OCC | -8.7 ± 0.8 | 28.2 ± 0.8
C=C=C(C=C)C1(C)C=C1 | C=C1CC=C1C1(C)C=C1 | -6.3 ± 0.4 | 35.8 ± 0.4
N#Cc1ccc(CN[O-])cc1 | N#C[C-]1C=CC2(C=C1)CNO2 | 8.1 ± 0.8 | 11.1 ± 0.8
CC1C/C1=C\N=O | C[C@@H]1C[C@@]12C=NO2 | -8.3 ± 2.1 | 33.2 ± 2.1